Computed reactions and their energies (gas phase, electronic energies; relative to separate molecules; products apart, ions in contact; closed-shell steps only; machine-learned potential)

reactant: C=NC(CCl)(OCC)SC
product: C=S.CCO/C(CCl)=N\C
reaction energy: 19.6 ± 0.7 kcal/mol

reactant: C=NC(CCl)(OCC)SC
product: C/N=C(/CCl)SC.CC=O
reaction energy: 5.3 ± 0.7 kcal/mol

reactant: C=NC(CCl)(OCC)SC
product: C/N=C(\CCl)SC.CC=O
reaction energy: 2.8 ± 0.7 kcal/mol

reactant: C=NC(CCl)(OCC)SC
product: C=N/C(=C\Cl)SC.CCO
reaction energy: 19.5 ± 0.7 kcal/mol

reactant: C=NC(CCl)(OCC)SC
product: C=C.C=NC(O)(CCl)SC
reaction energy: 16.8 ± 0.7 kcal/mol

reactant: C=P(C)(C)C.CP(C)CCl
product: CP(C)C(Cl)P(C)(C)(C)C
reaction energy: -0.4 ± 0.7 kcal/mol

reactant: C=P(C)(C)C.CP(C)CCl
product: CP(CCl)CP(C)(C)(C)C
reaction energy: 3.9 ± 0.7 kcal/mol

reactant: C=P(C)(C)C.CP(C)CCl
product: CCP(C)CCl.CP(C)C
reaction energy: -25.8 ± 0.7 kcal/mol

reactant: CC[NH3+]
product: C=C.[NH4+]
reaction energy: 19.7 ± 0.2 kcal/mol

reactant: CC[NH3+]
product: CC=[NH2+].[H][H]
reaction energy: 29.1 ± 0.2 kcal/mol

reactant: CC[NH3+]
product: C.C=[NH2+]
reaction energy: 25.9 ± 0.2 kcal/mol

reactant: CC[NH3+]
product: C1C[NH2+]1.[H][H]
reaction energy: 48.4 ± 0.2 kcal/mol

reactant: C=P.O=C(O)CCl
product: CPOC(=O)CCl
reaction energy: -33.5 ± 0.5 kcal/mol

reactant: C=P.O=C(O)CCl
product: CPO/C(O)=C/Cl
reaction energy: -9.0 ± 0.5 kcal/mol

reactant: C=P.O=C(O)CCl
product: OC1(CCl)CPO1
reaction energy: -15.7 ± 0.5 kcal/mol

reactant: CCO.ClCCCl
product: CCOCCCl.Cl
reaction energy: 2.4 ± 0.5 kcal/mol

reactant: CCO.ClCCCl
product: CC=O.CCCl.Cl
reaction energy: 4.2 ± 0.5 kcal/mol

reactant: OB(O)CCl.[SiH4]
product: OB(CCl)O[SiH3].[H][H]
reaction energy: -16.2 ± 0.4 kcal/mol

reactant: OB(O)CCl.[SiH4]
product: CB(O)O.[SiH3]Cl
reaction energy: -34.8 ± 0.4 kcal/mol

reactant: OB(O)CCl.[SiH4]
product: OB(O)C([SiH3])Cl.[H][H]
reaction energy: 4.7 ± 0.4 kcal/mol

reactant: CC(C)(C)CCl
product: CCC(C)(C)Cl
reaction energy: -1.9 ± 0.4 kcal/mol

reactant: CC(C)(C)CCl
product: C=C(C)C.CCl
reaction energy: 25.3 ± 0.4 kcal/mol

reactant: CC(C)(C)CCl
product: C.CC(C)=CCl
reaction energy: 20.4 ± 0.4 kcal/mol

reactant: SCN1CN[SiH](S)O1
product: [S-]C[NH+]1CN[SiH](S)O1
reaction energy: 21.0 ± 0.6 kcal/mol

reactant: SCN1CN[SiH](S)O1
product: O[SiH](S)NCN1CS1
reaction energy: -21.8 ± 0.6 kcal/mol

reactant: SCN1CN[SiH](S)O1
product: SN1CN[SiH](S)OC1
reaction energy: -28.4 ± 0.6 kcal/mol

reactant: SCN1CN[SiH](S)O1
product: S[Si]12NCN(CS1)O2.[H][H]
reaction energy: 3.8 ± 0.6 kcal/mol

reactant: SCN1CN[SiH](S)O1
product: O[SiH](S)NC/N=C/S
reaction energy: -39.6 ± 0.6 kcal/mol

reactant: SCN1CN[SiH](S)O1
product: O[SiH](S)NC/N=C\S
reaction energy: -38.5 ± 0.6 kcal/mol

reactant: C=CN(C)C.ClCc1ccncc1
product: CN(C)[C@@H]1C[C@H]2C=N[C@@H]1C=C2CCl
reaction energy: -2.1 ± 0.9 kcal/mol

reactant: C=CN(C)C.ClCc1ccncc1
product: CN(C)CCC1C=NC=C/C1=C\Cl
reaction energy: 6.7 ± 0.9 kcal/mol

reactant: COCCl
product: C=O.CCl
reaction energy: 11.7 ± 0.3 kcal/mol

reactant: COCCl
product: C.O=CCl
reaction energy: -4.0 ± 0.3 kcal/mol

reactant: COCCl
product: CCOCl
reaction energy: 31.3 ± 0.3 kcal/mol

reactant: C=P.FCCCl
product: CPC(F)CCl
reaction energy: -27.8 ± 0.4 kcal/mol

reactant: C=P.FCCCl
product: FPCCCCl
reaction energy: -49.9 ± 0.4 kcal/mol

reactant: C=P.FCCCl
product: C=[PH](Cl)CCF
reaction energy: -19.5 ± 0.4 kcal/mol

reactant: C=P.FCCCl
product: FCCPCCl
reaction energy: -26.7 ± 0.4 kcal/mol

reactant: C=P.FCCCl
product: CPC(Cl)CF
reaction energy: -28.2 ± 0.4 kcal/mol

reactant: C=C(O)PCO.ClC1(Br)C[SiH2]1
product: C=C(O[SiH2]CC(Cl)Br)PCO
reaction energy: -66.0 ± 0.8 kcal/mol

reactant: C=C(O)PCO.ClC1(Br)C[SiH2]1
product: OCP[C@@]1(O)C[C@@](Cl)(Br)C[SiH2]1
reaction energy: -52.8 ± 0.8 kcal/mol